Loss of water, calculated (electronic energies, gas phase; products apart; closed-shell steps only; ±0.5 kcal/mol)

barrier, reaction energy in kcal/mol
C/N=C(\C)C(O)O | C/N=C(\C)C=O.O | 44.0 | +10.3
CC(CCl)N(C)O | C/N=C(\C)CCl.O | 61.4 | -24.4
CCC(=O)C(O)(Cl)NC | CCC(=O)/C(Cl)=N\C.O | 67.5 | +18.9
CC[C@@](O)(CCl)C1=CS[C@@H]1S | C/C=C(\CCl)C1=CSC1S.O | 74.5 | +11.2
C[C@@H]1CC[C@H](O)N1 | CC1CC=CN1.O | 52.4 | +13.8
C[C@@]1(O)ON[C@H]1CS | CC1=C(CS)NO1.O | 68.5 | +21.7